Calculated reaction path (electronic energies, gas phase; machine-learned potential, ±3 kJ/mol)

C=CC(C)C(=N)OCC → C=C.C=CC(C)C(N)=O (loss of ethylene)

Reactant (Å):
C 1.451 -0.978 -1.321
C 1.557 -0.124 -0.305
C 0.584 0.982 0.025
C 1.173 2.326 -0.404
C -0.764 0.749 -0.618
N -1.057 1.315 -1.713
O -1.652 -0.121 -0.059
C -1.522 -0.657 1.261
C -0.992 -2.072 1.238
H 0.600 -0.963 -1.989
H 2.224 -1.710 -1.507
H 2.435 -0.163 0.331
H 0.465 1.006 1.108
H 1.286 2.354 -1.483
H 0.521 3.146 -0.108
H 2.147 2.463 0.064
H -1.988 1.026 -2.006
H -2.532 -0.638 1.666
H -0.911 -0.010 1.886
H -1.618 -2.692 0.598
H 0.027 -2.106 0.862
H -1.009 -2.487 2.246

Transition state (Å), 217 kJ/mol above it:
C 2.223 -0.796 -1.354
C 2.082 0.047 -0.333
C 0.872 0.788 0.171
C 1.118 2.301 0.056
C -0.507 0.493 -0.383
N -0.701 -0.418 -1.343
O -1.485 0.987 0.249
C -2.166 -0.633 1.336
C -1.786 -1.801 0.668
H 1.395 -1.083 -1.980
H 3.201 -1.206 -1.567
H 2.971 0.290 0.245
H 0.785 0.571 1.243
H 1.200 2.587 -0.993
H 0.301 2.855 0.511
H 2.048 2.571 0.554
H -1.678 -0.314 -1.624
H -3.156 -0.225 1.218
H -1.601 -0.269 2.179
H -2.567 -2.365 0.174
H -1.124 -1.341 -0.371
H -1.001 -2.397 1.120

Product (Å), at -18 kJ/mol:
C 1.782 -0.132 -1.774
C 1.627 0.402 -0.564
C 0.396 1.100 -0.047
C 0.710 2.557 0.285
C -0.746 1.029 -1.050
N -1.576 -0.036 -0.901
O -0.908 1.866 -1.920
C -1.068 -1.868 2.104
C -0.869 -2.871 1.250
H 0.990 -0.113 -2.510
H 2.719 -0.583 -2.064
H 2.457 0.380 0.135
H 0.080 0.591 0.868
H 0.943 3.097 -0.629
H -0.147 3.038 0.757
H 1.560 2.618 0.963
H -2.294 -0.166 -1.591
H -2.063 -1.550 2.382
H -0.238 -1.334 2.546
H -1.697 -3.413 0.815
H -1.365 -0.778 -0.259
H 0.128 -3.190 0.974

Bond lengths, start to saddle to product (Å; atoms in order): O7-C8 1.43, 2.07, 5.49; C9-H21 1.09, 1.31, 2.63; N6-H21 4.42, 1.41, 1.00